CSC(=O)CCC(=O)O with 11 partners: lowest computed barriers found (gas phase, electronic energies; reactants and products apart; closed-shell steps only; from a machine-learned potential, ±4 kJ/mol)

dimethylborane: CSC(CCC(=O)O)OB(C)C, barrier 37 kJ/mol, ΔE -180 kJ/mol
phosphaethene: CPOC(=O)CCC(=O)SC, barrier 55 kJ/mol, ΔE -140 kJ/mol
formonitrile oxide: CS/C=N\OC(=O)CCC(=O)O, barrier 83 kJ/mol, ΔE -136 kJ/mol
vinyl alcohol: CSC(O)(CC=O)CCC(=O)O, barrier 106 kJ/mol, ΔE -43 kJ/mol
dimethylamine: CN(C)C(=O)CCC(=O)O.CS, barrier 115 kJ/mol, ΔE -31 kJ/mol
hydrazine: CS.NNC(=O)CCC(=O)O, barrier 134 kJ/mol, ΔE -31 kJ/mol
pyrrole: CSC(=O)CCC(=O)OC1CC=CN1, barrier 147 kJ/mol, ΔE 21 kJ/mol
ammonia: CS.NC(=O)CCC(=O)O, barrier 162 kJ/mol, ΔE -10 kJ/mol
silane: CSC(CCC(=O)O)O[SiH3], barrier 170 kJ/mol, ΔE -120 kJ/mol
1-methoxybutadiene: C=CCC(OC)O/C(=C\CC(=O)O)SC, barrier 181 kJ/mol, ΔE 32 kJ/mol
trimethylamine: CSC(=O)CCC(O)(O)CN(C)C, barrier 354 kJ/mol, ΔE 13 kJ/mol